Isomers by computed energy, kcal/mol (gas phase, electronic energies; best shapes found; machine-learned potential, ±0.7 kcal/mol)

FC1C[SiH2]S1 < C=C(F)S[SiH3] < FC(=S)C[SiH3] < F/C(S)=C/[SiH3] < FC1(S)C[SiH2]1
0, 16, 18, 28, 42

C=C/C=C(/C)C(=C)C(=C)C < C=C(C)/C(C)=C(/C)C#CC < C=C(C)C(=C)C(C)=C=CC
0, 12, 14

CC1=C(F)C[C@H](C)O[C@@H]1C < C[C@H]1C[C@H](F)[C@@]2(C)C[C@H]2O1 < C=C/C(C)=C(/F)CC(C)O ≈ C/C=C/C(F)=C(/C)C(C)O
0, 13, 14, 14

CS/C(C)=C(\C=O)CN < CO/C=C(/CN)C(C)=S < C=C(S)/C(=C\OC)CN < COCC1(C(C)=S)CN1
0, 13, 23, 26

C=CC(C)(F)C(=S)C(N)=O < CC1(F)CCOC(=N)C1=S < CC(F)(CCO)C(=S)C#N < C=CC(C)(F)C(=S)C(=N)O < C[C@]1(F)CCO[C@@]12SC2=N < CC(F)(CC=O)C(S)=C=N < C=COC(=N)/C(S)=C(\C)F < CC(F)([C]S)CCOC#N
0, 7, 11, 15, 16, 23, 25, 66

CC[C@H]1C(=O)C[C@@H](N)C[C@@H]1C < CCC1=C(C)C[C@H](N)C[C@@H]1O < C/C=C1\[C@@H](C)C[C@H](N)C[C@@H]1O < CC[C@]12O[C@H]1C[C@@H](N)C[C@@H]2C < C/C=C1\OCC[C@@H](N)C[C@@H]1C < CC[C@]1(C(C)C)O[C@H]1CC=N
0, 12, 14, 21, 25, 39